Easiest reactions found, calculated (gas phase, electronic energies; relative to separate molecules; products apart, ions in contact; closed-shell steps only; ±0.7 kcal/mol)

reaction, barrier, reaction energy (kcal/mol)
C=CSC(O)O.CC[SiH](C)S>>C=C(SC(O)O)[Si](C)(S)CC.[H][H],76.4,0.8
CCO/C(F)=C(\N)C(C)F>>C=C.C[C@@H](F)[C@H](N)C(=O)F,37.2,-3.5
C[C@@H]1C[C@H]1C=[N+](C)C>>C=C.C=CC=[N+](C)C,63.0,23.7